Retro-[4+2] cycloaddition, calculated barrier and reaction energy (gas phase, electronic energies; products apart; closed-shell steps only; machine-learned potential)

(barrier, reaction energy; eV)
CCC1[BH2-][NH+]=C(C)CC1=N>>BNC(=C)C.CCC=C=N  2.32 ± 0.03  +1.46 ± 0.03
CC1=NSC(C)(C)OC1>>C=C(C)N=S.CC(C)=O  2.12 ± 0.03  +1.55 ± 0.09
O=C1C=C=NCC1[SiH3]>>C=C[SiH3].N#CC=C=O  0.83 ± 0.02  -0.20 ± 0.02
O=C1C=C=NCC1[SiH3]>>C#CN=C.O=C=C[SiH3]  2.44 ± 0.02  +1.18 ± 0.02
NC1=CCOCO1>>C=CC(N)=O.C=O  1.21 ± 0.02  +0.17 ± 0.02
CSC1COC=NN1C>>C/N=N/C=O.C=CSC  2.55 ± 0.03  +1.27 ± 0.03